Lowest calculated barriers found (gas phase, electronic energies; products apart)

reaction, barrier, reaction energy (eV)
N/N=C(/O)N1CCO1>>[NH2+]=N/C(O)=N/CC[O-],0.61 ± 0.09,0.26 ± 0.09
CCC(=O)C(O)CF>>CC[C@@]1(O)O[C@@H]1CF,2.28 ± 0.02,0.89 ± 0.02
CCC(=O)C(O)CF>>C=C(O)C(=O)CC.F,2.73 ± 0.03,0.17 ± 0.02
CCC(=O)C(O)CF>>CC/C(O)=C(\O)CF,3.13 ± 0.03,0.55 ± 0.02
CCC(=O)C(O)CF>>C/C=C(/O)C(O)CF,3.28 ± 0.02,0.64 ± 0.02
CCC(=O)C(O)CF>>CCC(=O)/C=C/F.O,3.34 ± 0.02,0.56 ± 0.02
CCC(=O)C(O)CF>>CCC(=O)/C=C\F.O,3.51 ± 0.02,0.60 ± 0.02